Isomers by computed energy, kJ/mol (gas phase, electronic energies; best shapes found)

| isomer | energy |
|---|---|
| CC1CNSNO1 | 0 |
| C=NSNOCC | 70 ± 2 |
| CC1CN[NH+]([S-])O1 | 114 ± 2 |
| CC([O-])CN[S+]=N | 143 ± 9 |

| isomer | energy |
|---|---|
| C[C@H]1C(=O)CCC[C@@H]1[SiH3] | 0 |
| C[C@]1([SiH3])C=CCC[C@@H]1O | 58 ± 3 |
| C=C1[C@@H](O)CCC[C@@H]1[SiH3] | 60 ± 3 |
| C=C(C=O)C([SiH3])CCC | 90 ± 3 |
| C=CCC(O)/C(C)=C\[SiH3] | 132 ± 3 |
| C=CCC([SiH3])/C(C)=C/O | 145 ± 3 |